Loss of methylamine, calculated (gas phase, electronic energies; products apart; closed-shell steps only; from a machine-learned potential, ±3 kJ/mol)

(barrier, reaction energy; kJ/mol)
- C#CC(O)(F)NC → C#CC(=O)F.CN: 149, 38
- CNCC(C)(C=S)NC → CN.CN/C=C(\C)C=S: 287, 12
- CC1(C)C[C@@H]1[C@@](C)(S)CN → CC(=S)C1CC1(C)C.CN: 300, 66
- C=CC[C@@H](O)[C@H](C)NC → C=CCC(O)C=C.CN: 307, 95
- NCC1(CBr)COCN1 → BrCC1=NCOC1.CN: 394, 72